Lowest calculated barriers found (gas phase, no zero-point energy; relative to separate molecules; ±4 kJ/mol)

reaction, barrier, reaction energy (kJ/mol)
F/C=C1/OC1Br.O=C(O)SCO >> O=C(O[C@]1(CF)O[C@H]1Br)SCO  136  -117
F/C=C1/OC1Br.O=C(O)SCO >> O=C1[C@H](Br)O[C@@](O)(SCO)[C@@H]1F  138  -158